Lowest calculated barriers found (gas phase, no zero-point energy; relative to separate molecules; products apart, ions in contact; closed-shell steps only)

# N=C=NCBr.c1ccoc1

| product | barrier (eV) | reaction energy (eV) | kind |
|---|---|---|---|
| N=C1[C@H]2C=C[C@H](O2)N1CBr | 1.26 ± 0.03 | -0.23 ± 0.03 | [4+2] cycloaddition |
| BrC/N=C1/N[C@H]2C=C[C@@H]1O2 | 1.39 ± 0.03 | -0.07 ± 0.03 | [4+2] cycloaddition |
| N#CN(CBr)C1C=COC1 | 1.42 ± 0.03 | -0.29 ± 0.03 | addition |
| N=C(/N=C\Br)C1C=COC1 | 1.71 ± 0.03 | -0.27 ± 0.03 | addition |
| N=C=N[C@H](Br)[C@H]1C=CCO1 | 2.63 ± 0.03 | -0.29 ± 0.03 | addition |

* * *

# CC(=O)OCN=C=N.NN

| product | barrier (eV) | reaction energy (eV) | kind |
|---|---|---|---|
| CC(=O)OCN=C=[N-].N[NH3+] | 0.73 ± 0.03 | 0.28 ± 0.03 | hydrogen transfer between molecules |
| CC(O)(NN)OCN=C=N | 1.63 ± 0.03 | -0.19 ± 0.03 | addition |

* * *

# C=CCCN=C=N.NN

| product | barrier (eV) | reaction energy (eV) | kind |
|---|---|---|---|
| C=CCCNC#N.NN | 0.84 ± 0.03 | -0.14 ± 0.03 | hydrogen shift, carried by another molecule |

* * *

# CN=C=N.NN

| product | barrier (eV) | reaction energy (eV) | kind |
|---|---|---|---|
| C/N=C(\[NH-])[NH2+]N | 0.65 ± 0.02 | 0.13 ± 0.02 | addition |

* * *

# N=C=NCC(N)=O.NN

| product | barrier (eV) | reaction energy (eV) | kind |
|---|---|---|---|
| N.N=C=NCC(=O)NN | 1.96 ± 0.03 | -0.25 ± 0.03 |  |

* * *

# N=C=NCc1ccco1.[N-]=[N+]=N

| product | barrier (eV) | reaction energy (eV) | kind |
|---|---|---|---|
| [N-]=[N+]=N/C(N)=N\Cc1ccco1 | 0.89 ± 0.04 | -0.90 ± 0.04 | addition |
| N=C=NC[C@]12NN=N[C@H]1C=CO2 | 1.17 ± 0.04 | -0.62 ± 0.04 | [3+2] cycloaddition |
| [N-]=[N+]=NC1(CN=C=N)CC=CO1 | 1.39 ± 0.04 | -0.25 ± 0.04 | addition |
| N[C]/N=C\c1ccco1.[N-]=[N+]=N | 1.46 ± 0.04 | 1.01 ± 0.04 |  |
| N=c1nn[nH]n1Cc1ccco1 | 1.94 ± 0.04 | -0.15 ± 0.04 | [3+2] cycloaddition |

* * *

# N=C=NCCF.[N-]=[N+]=N

| product | barrier (eV) | reaction energy (eV) | kind |
|---|---|---|---|
| [N-]=[N+]=NC(=N)NCCF | 1.00 ± 0.03 | -0.95 ± 0.03 | addition |
| N=c1[nH]nnn1CCF | 1.33 ± 0.03 | -1.10 ± 0.03 | [3+2] cycloaddition |
| N=c1nn[nH]n1CCF | 1.79 ± 0.03 | -0.38 ± 0.03 | [3+2] cycloaddition |
| N#CNCCF.[N-]=[N+]=N | 1.93 ± 0.03 | -0.16 ± 0.03 | hydrogen shift, carried by another molecule |

* * *

# N=C=NCC(F)(F)F.[N-]=[N+]=N

| product | barrier (eV) | reaction energy (eV) | kind |
|---|---|---|---|
| [N-]=[N+]=N/C(N)=N\CC(F)(F)F | 0.89 ± 0.03 | -0.98 ± 0.03 | addition |
| [N-]=[N+]=NC(=N)NCC(F)(F)F | 1.08 ± 0.03 | -1.00 ± 0.03 | addition |
| N=c1[nH]nnn1CC(F)(F)F | 1.27 ± 0.03 | -1.05 ± 0.03 | [3+2] cycloaddition |
| N[C]/N=C\C(F)(F)F.[N-]=[N+]=N | 1.57 ± 0.03 | 1.33 ± 0.03 |  |
| N#CNCC(F)(F)F.[N-]=[N+]=N | 1.64 ± 0.03 | -0.12 ± 0.03 | hydrogen shift, carried by another molecule |
| N#N.N=C=[N+]([NH-])CC(F)(F)F | 1.75 ± 0.03 | 0.26 ± 0.03 | substitution at nitrogen |
| FC(F)(F)C/N=c1\nn[nH][nH]1 | 1.78 ± 0.03 | -0.20 ± 0.03 | [3+2] cycloaddition |

* * *

# CN=C=N.[N-]=[N+]=N

| product | barrier (eV) | reaction energy (eV) | kind |
|---|---|---|---|
| C/N=C(/N)N=[N+]=[N-] | 0.77 ± 0.02 | -0.90 ± 0.02 | addition |
| CNC(=N)N=[N+]=[N-] | 0.93 ± 0.02 | -1.05 ± 0.02 | addition |
| Cn1nn[nH]c1=N | 1.34 ± 0.02 | -1.13 ± 0.02 | [3+2] cycloaddition |

* * *

# Br.N=C=NCCC(=O)O

| product | barrier (eV) | reaction energy (eV) | kind |
|---|---|---|---|
| N=C(Br)NCCC(=O)O | 0.35 ± 0.03 | -0.97 ± 0.03 | addition |
| N=C=NCCC(O)(O)Br | 0.99 ± 0.03 | 0.28 ± 0.03 | addition |

* * *

# Br.COc1ccc(CN=C=N)cc1

| product | barrier (eV) | reaction energy (eV) | kind |
|---|---|---|---|
| COC1(Br)C=CC(CN=C=N)=CC1 | 1.31 ± 0.04 | 0.50 ± 0.04 | addition |
| COC1=CCC(Br)(CN=C=N)C=C1 | 1.74 ± 0.04 | 0.42 ± 0.04 | addition |

* * *

# Br.CC(C)CN=C=N

| product | barrier (eV) | reaction energy (eV) | kind |
|---|---|---|---|
| CC(C)C/N=C(/N)Br | 0.20 ± 0.02 | -0.88 ± 0.03 | addition |
| CC(C)CNC(=N)Br | 0.37 ± 0.02 | -0.91 ± 0.03 | addition |
| CC1CNC(=[NH2+])C1.[Br-] | 2.98 ± 0.02 | -1.88 ± 0.02 |  |